Reactions found by calculation (electronic energies, gas phase; relative to the pair in contact; products in contact)

O=[C:1]=C[CH2:2][F:3].[Cl-:4] → [O-]/[C:1](=C/[CH2:2][Cl:4])[F:3] (two become one): broken C2–F3; formed C1–F3, C2–Cl4; ΔE 2.4 ± 0.5 kcal/mol; barrier 27.5 ± 0.4 kcal/mol

FC[CH:1]=C=[O:2].[Cl-] → FC[C:1]#C[OH:2].[Cl-] (hydrogen shift, carried by another molecule): broken C1–H3; formed O2–H3; ΔE 15.5 ± 0.5 kcal/mol; barrier 30.1 ± 0.4 kcal/mol

O=[C:1]=C[CH2:2]F.[Cl-:3] → [ClH:3].[O-][C:1]1=C[CH:2]1F (exchange): broken C2–H4; formed C1–C2, H4–Cl3; ΔE 47.6 ± 0.4 kcal/mol; barrier 56.8 ± 0.4 kcal/mol


CC(C)/C=C/[N:1](C)[CH3:2].[Cl-:3] → CC(C)/C=C/[N-:1]C.[CH3:2][Cl:3] (substitution at carbon): broken N1–C2; formed C2–Cl3; ΔE 47.5 ± 0.6 kcal/mol; barrier 54.0 ± 0.6 kcal/mol


CN(C)/C=C\[C:1](F)(F)[F:2].O=[N+:3]=O → C[N+](C)=CC=[C:1](F)F.O=[N+:3]([O-])[F:2] (halogen transfer): broken C1–F2; formed F2–N3; ΔE -13.2 ± 0.8 kcal/mol; barrier 7.2 ± 0.8 kcal/mol


C[N:1](/C=C/c1ccc(Cl)cc1)[CH3:2].[Br-:3] → C[N-:1]/C=C/c1ccc(Cl)cc1.[CH3:2][Br:3] (substitution at carbon): broken N1–C2; formed C2–Br3; ΔE 35.5 ± 0.9 kcal/mol; barrier 42.7 ± 1.0 kcal/mol


CN(C)/C=[CH:1]\[Si](C)(C)C.[NH4+:2] → C[N+](C)=C[CH2:1][Si](C)(C)C.[NH3:2] (hydrogen transfer between molecules): broken N2–H3; formed C1–H3; ΔE -24.5 ± 0.7 kcal/mol; barrier 0.4 ± 0.7 kcal/mol


C[N:1](/C=C/Cl)[CH3:2].[Br-:3] → C[N-:1]/C=C/Cl.[CH3:2][Br:3] (substitution at carbon): broken N1–C2; formed C2–Br3; ΔE 46.2 ± 0.5 kcal/mol; barrier 49.9 ± 0.5 kcal/mol

C[N:3](/[CH:2]=[CH:1]/[Cl:5])[CH3:4].[Br-] → C[N:3]=[CH2:4].[Br-].[CH:1]#[CH:2].[ClH:5] (fragmentation): broken C1–Cl5, C2–N3, C4–H6; formed Cl5–H6; ΔE 30.9 ± 0.5 kcal/mol; barrier 108.8 ± 0.5 kcal/mol